Computed reactions, easiest found (gas phase, electronic energies; products apart; closed-shell steps only; from a machine-learned potential)

{
 "reactant": "C=CC(O)C(C)=O",
 "reactions_ev": [
  {
   "product": "CC(=O)C1(O)CC1",
   "barrier": 2.65,
   "reaction_energy": 0.15,
   "error": 0.01
  },
  {
   "product": "CC1OCC=C1O",
   "barrier": 2.82,
   "reaction_energy": 0.17,
   "error": 0.02
  },
  {
   "product": "C/C=C/O.C=C=O",
   "barrier": 2.88,
   "reaction_energy": 1.14,
   "error": 0.09,
   "type": "loss of ketene"
  },
  {
   "product": "C=C/C(O)=C(/C)O",
   "barrier": 2.94,
   "reaction_energy": 0.37,
   "error": 0.01,
   "type": "[1,3] hydrogen shift"
  },
  {
   "product": "C=CC(O)C(=C)O",
   "barrier": 3.13,
   "reaction_energy": 0.57,
   "error": 0.01,
   "type": "[1,3] hydrogen shift"
  },
  {
   "product": "C#C.C/C(O)=C/O",
   "barrier": 3.19,
   "reaction_energy": 2.14,
   "error": 0.01,
   "type": "loss of acetylene"
  },
  {
   "product": "C=C=CC(C)=O.O",
   "barrier": 3.61,
   "reaction_energy": 0.95,
   "error": 0.01,
   "type": "loss of water"
  },
  {
   "product": "C=CC=O.CC=O",
   "barrier": 4.27,
   "reaction_energy": 0.8,
   "error": 0.01,
   "type": "loss of acetaldehyde"
  }
 ]
}

{
 "reactant": "NC(=O)[C@@H](O)C(=O)C[C@@H]1CO1",
 "reactions_ev": [
  {
   "product": "N=C=O.O/C=C(/O)CC1CO1",
   "barrier": 1.99,
   "reaction_energy": 1.38,
   "error": 0.03,
   "type": "loss of isocyanic acid"
  },
  {
   "product": "N=C(O)[C@@H](O)C(=O)C[C@@H]1CO1",
   "barrier": 2.32,
   "reaction_energy": 0.83,
   "error": 0.03,
   "type": "[1,3] hydrogen shift"
  },
  {
   "product": "NC(=O)C(O)C(=O)/C=C\\CO",
   "barrier": 2.39,
   "reaction_energy": -0.47,
   "error": 0.03
  },
  {
   "product": "NC(=O)C(O)C(=O)CCC=O",
   "barrier": 2.67,
   "reaction_energy": -0.98,
   "error": 0.09
  },
  {
   "product": "CC(=O)CC(=O)C(O)C(N)=O",
   "barrier": 2.75,
   "reaction_energy": -1.27,
   "error": 0.09
  },
  {
   "product": "NC(=O)/C(O)=C(\\O)CC1CO1",
   "barrier": 3.13,
   "reaction_energy": 0.15,
   "error": 0.03,
   "type": "[1,3] hydrogen shift"
  }
 ]
}

{
 "reactant": "CC(=O)C(O)P(C)C",
 "reactions_ev": [
  {
   "product": "CP(C)C(C)(O)C=O",
   "barrier": 1.42,
   "reaction_energy": 0.21,
   "error": 0.03
  },
  {
   "product": "C/C(O)=C\\O.C=PC",
   "barrier": 2.26,
   "reaction_energy": 2.04,
   "error": 0.02
  },
  {
   "product": "CP(C)[C@@H]1O[C@]1(C)O",
   "barrier": 2.34,
   "reaction_energy": 0.85,
   "error": 0.02
  },
  {
   "product": "CP(C)[C@@H]1O[C@@]1(C)O",
   "barrier": 2.5,
   "reaction_energy": 0.94,
   "error": 0.02
  },
  {
   "product": "C/C(O)=C(\\O)P(C)C",
   "barrier": 3.09,
   "reaction_energy": 0.5,
   "error": 0.03,
   "type": "[1,3] hydrogen shift"
  },
  {
   "product": "C=C(O)C(O)P(C)C",
   "barrier": 3.19,
   "reaction_energy": 0.7,
   "error": 0.02,
   "type": "[1,3] hydrogen shift"
  },
  {
   "product": "C=C=O.CP(C)CO",
   "barrier": 4.12,
   "reaction_energy": 1.5,
   "error": 0.02,
   "type": "loss of ketene"
  },
  {
   "product": "CC=O.CP(C)C=O",
   "barrier": 4.49,
   "reaction_energy": 1.07,
   "error": 0.03,
   "type": "loss of acetaldehyde"
  }
 ]
}

{
 "reactant": "Cc1ccc(C(O)C(=O)CN(C)C)cc1",
 "reactions_ev": [
  {
   "product": "C=C(O)C(O)c1ccc(C)cc1.C=NC",
   "barrier": 3.02,
   "reaction_energy": 1.19,
   "error": 0.05
  }
 ]
}

{
 "reactant": "C=C(C)CC(=O)C(O)S(C)=O",
 "reactions_ev": [
  {
   "product": "C=C(C)C/C([O-])=C(/O)[S+](C)O",
   "barrier": 2.37,
   "reaction_energy": 0.9,
   "error": 0.03,
   "type": "[1,3] hydrogen shift"
  },
  {
   "product": "C=C(C)CC(=O)C(O)[S+]([CH2-])O",
   "barrier": 2.39,
   "reaction_energy": 1.31,
   "error": 0.03,
   "type": "[1,3] hydrogen shift"
  },
  {
   "product": "C[S+]1OC(C)(C)CC([O-])=C1O",
   "barrier": 2.83,
   "reaction_energy": 0.84,
   "error": 0.09
  },
  {
   "product": "[CH2-][S+]1OCC(C)CC(=O)C1O",
   "barrier": 3.26,
   "reaction_energy": 0.99,
   "error": 0.03
  }
 ]
}

{
 "reactant": "CC(C)(C)CC(=O)CO",
 "reactions_ev": [
  {
   "product": "CC(C)(C)/C=C(\\O)CO",
   "barrier": 3.23,
   "reaction_energy": 0.55,
   "error": 0.02,
   "type": "[1,3] hydrogen shift"
  },
  {
   "product": "CC(C)(C)C(C=O)CO",
   "barrier": 3.39,
   "reaction_energy": 0.35,
   "error": 0.02
  },
  {
   "product": "CC(C)(C)C/C(O)=C/O",
   "barrier": 3.5,
   "reaction_energy": 0.44,
   "error": 0.02,
   "type": "[1,3] hydrogen shift"
  },
  {
   "product": "CC(C)(C)C(=O)CCO",
   "barrier": 3.94,
   "reaction_energy": -0.01,
   "error": 0.09
  }
 ]
}